Isomers, calculated energies in kcal/mol (gas phase, electronic energies; best shapes found; ±0.6 kcal/mol)

CC1=CCC2CC2=N1 < C=C[C]/N=C(\C)C=C < C=C[C]/N=C(/C)C=C < C=C/C(C)=N\C1=CC1 < C=C=C(C)N=C1CC1 < C=CC(C)N=C1C=C1
0.0, 13.9, 15.3, 21.8, 24.3, 27.9

C[C@@]12ON=C[C@@H]1C[C@]2(Cl)Br < C[C@@]12ON=C[C@@H]1C[C@@]2(Cl)Br < CC1=C(/C=N/O)CC1(Cl)Br < CC1=C(Cl)CC1(Br)CN=O < CC1=C(CN=O)CC1(Cl)Br < C=C(CN=O)/C(C)=C(/Cl)Br < C[C@@]12C(=C[C@]1(Cl)Br)CN2O
0.0, 0.1, 6.4, 23.7, 26.5, 27.9, 59.5

CC(C)C(=O)C(N)=C=O < COC1=C(N)C(=O)C1C < C/C=C(\OC)C(=N)C=O < C/C=C(\OC)C(N)=C=O < CC/C(OC)=C1\NC1=O < C=CC1(OC)C(N)=C1O
0.0, 16.0, 20.4, 29.1, 43.4, 63.8

C=NC(=N)[C@@H]([C@H](C)Cl)N(C)C < C=N/C(N)=C(/C(C)Cl)N(C)C < C[C@H](Cl)[C@H](C1=NCN1)N(C)C
0.0, 4.7, 9.2

O=CC1NN=CC1=O < [N-]=[N+]=CC(=O)CC=O < O=C1C[C@@H]2N=N[C@H]1O2 < [N-]=[N+]=CC(=O)/C=C/O < O=CCc1cnno1 < [N-]=[N+]=C/C(O)=C\C=O
0.0, 7.6, 9.4, 10.6, 13.4, 13.5

C=C=CC(C)=N < C=C=C(C)C=N < C=C1NC=C1C < C=C1[C@@H]2N[C@]12C < C[C@]12[C@@H]3N1[C@@]32C
0.0, 1.3, 9.2, 39.1, 55.2

CC(=O)ONCC(C)(C)NO < CC(=O)N(O)C(C)(C)CNO < C=C(O)N(O)C(C)(C)CNO
0.0, 8.1, 30.3

CCB(OC)C(C)CC < CCC(C)(OC)B(C)C < CCBC(C)(CC)OC
0.0, 35.0, 49.6

C/N=C/CNC#N < N#CN/C=C\CN < C=CNCN=C=N < N#CNCC1CN1 < N=C=NCC1CN1 < [C]1NCC2(CN2)N1
0.0, 2.2, 6.1, 11.5, 16.6, 29.2

C=C/C=C(\C)C(C)(C)F < CC(C)(F)C1(C)C=CC1 < C/C=C\[C@@]1(C)C[C@]1(C)F
0.0, 10.7, 12.8